Substituent effects on [R]C=CCCl with methyl vinyl ether (addition), calculated (electronic energies, gas phase; relative to separate molecules; lowest routes found; ±0.8 kcal/mol)

R = fluoromethyl: C=COC.FC/C=C/CCl → CO[C@H](C)[C@H](/C=C\Cl)CF

barrier, kcal/mol
C=COC.COC/C=C/CCl → COC[C@H](/C=C\Cl)[C@H](C)OC: 36.8
C=COC.ClC/C=C/C1CO1 → CO[C@H](C)[C@H](/C=C\Cl)[C@@H]1CO1: 36.8
C=COC.FC/C=C/CCl → CO[C@H](C)[C@H](/C=C\Cl)CF: 36.8
C=CCCl.C=COC → COC(C)C/C=C\Cl: 38.0
C=CC/C=C/CCl.C=COC → C=CC[C@H](/C=C\Cl)[C@H](C)OC: 38.0
C=COC.ClC/C=C/c1ccc(Cl)cc1 → CO[C@H](C)[C@H](/C=C\Cl)c1ccc(Cl)cc1: 35.6